Computed reactions and barriers (gas phase, no zero-point energy; products apart; ±3 kJ/mol)

reactant: CC[N:1](C)[C:2](CC)(CC)[N:3]=[NH:4]
product: CC[NH+:1](C)[C-:2](CC)CC.[N:3]#[N:4]
bonds: broken C2-N3, N4-H5; formed N1-H5
reaction energy: 29 kJ/mol
barrier: 101 kJ/mol

reactant: CCN(C)[C:1](CC)(N=[NH:3])[CH2:2]C
product: CCN(C)[C:1](CC)=[N+]=[N-:3].C[CH3:2]
bonds: broken C1-C2, N3-H4; formed C2-H4
reaction energy: 62 kJ/mol
barrier: 253 kJ/mol

reactant: CCC(CC)(N=N)[N:3](C)[CH2:2][CH3:1]
product: CCC(CC)(N=N)[NH:3]C.[CH2:1]=[CH2:2]
bonds: broken C1-H4, C2-N3; formed N3-H4
reaction energy: 74 kJ/mol
barrier: 315 kJ/mol